Lowest calculated barriers found (electronic energies, gas phase; products apart, ions in contact; ±0.5 kcal/mol)

From C[N+](C)([O-])CCB(O)O

| product | barrier (kcal/mol) | reaction energy (kcal/mol) | kind |
|---|---|---|---|
| C=CB(O)O.CN(C)O | 29.1 | 13.0 |  |
| C[N+](C)=CCB([O-])O.O | 50.7 | -9.5 | loss of water |
| C=[N+](C)CCB(O)O.[OH-] | 51.0 | 26.9 | loss of hydroxide |
| C[N+](C)(O)[CH-]CB(O)O | 55.4 | 49.1 | [1,3] hydrogen shift |
| C[N+]1(C)C[B-](O)(O)CO1 | 86.8 | 27.2 |  |

---

From C[N+](C)([O-])CCCl

| product | barrier (kcal/mol) | reaction energy (kcal/mol) | kind |
|---|---|---|---|
| C[N+]1(C)CCO1.[Cl-] | 26.2 | 22.2 | loss of chloride |
| C=C[N+](C)(C)O.[Cl-] | 37.3 | 16.5 | loss of chloride |
| C=[N+](C)CCCl.[OH-] | 43.4 | 18.7 | loss of hydroxide |
| CN(C)C(O)CCl | 45.3 | -47.1 |  |
| C[N+](C)(O)[CH-]CCl | 45.6 | 40.0 | [1,3] hydrogen shift |
| CN(C)OCCCl | 57.0 | -9.9 | [1,2] shift of a group |
| CON(C)CCCl | 62.8 | -9.8 | [1,2] shift of a group |

---

From CC[N+](C)(C)[O-]

| product | barrier (kcal/mol) | reaction energy (kcal/mol) | kind |
|---|---|---|---|
| C=C.CN(C)O | 28.6 | 9.4 | loss of ethylene |
| C=[N+](C)CC.[OH-] | 42.1 | 18.1 | loss of hydroxide |
| C[CH-][N+](C)(C)O | 45.1 | 40.3 | [1,3] hydrogen shift |
| CCON(C)C | 61.0 | -10.1 | [1,2] shift of a group |
| C=O.CN(C)C | 89.3 | -19.9 | loss of formaldehyde |